Isomers by computed energy, kcal/mol (gas phase, electronic energies; best shapes found; from a machine-learned potential)

| isomer | energy |
|---|---|
| C/C=C1\C[C@H](C)CO[C@H]1C | 0.0 |
| C/C=C(/CC)CC(C)C=O | 3.5 ± 0.4 |
| C/C=C1\C[C@H](C)[CH-][OH+][C@H]1C | 82.6 ± 0.5 |

| isomer | energy |
|---|---|
| COC/C(P)=C/CC(N)=S | 0.0 |
| COC/C(P)=C1/CC(N)S1 | 10.3 ± 0.7 |
| COC/C(P)=C(\S)CC=N | 14.7 ± 0.7 |

| isomer | energy |
|---|---|
| CC(OC=O)C(N)=O | 0.0 |
| NC(=O)C1COCO1 | 17.5 ± 0.6 |
| C=C(OCO)C(N)=O | 22.7 ± 0.6 |
| N=C(O)C1COCO1 | 30.3 ± 0.6 |
| N/C(O)=C1/COCO1 | 44.1 ± 0.6 |
| N[C@]1(O)[C@H]2OC[C@@H]1O2 | 55.0 ± 0.6 |
| N[C@@]1(O)[C@H]2OCO[C@H]21 | 59.9 ± 0.6 |

| isomer | energy |
|---|---|
| Clc1ccc(C2COCO2)cc1 | 0.0 |
| C=C(OCO)c1ccc(Cl)cc1 | 2.7 ± 0.8 |
| OCO/C=C\c1ccc(Cl)cc1 | 4.9 ± 0.8 |
| ClC12C=CC(=CCOCO1)C=C2 | 54.0 ± 0.9 |

| isomer | energy |
|---|---|
| C[SiH2]C(=O)C1C[NH+]=C[BH-]1C | 0.0 |
| C=NC(BC)/C=C(\O)[SiH2]C | 22.6 ± 0.7 |
| CB[C@H]1NC[C@@H]1C(=O)[SiH2]C | 27.1 ± 0.7 |

| isomer | energy |
|---|---|
| C/C(=N/N)C(=N)CF | 0.0 |
| C=C(NN)C(=N)CF | 9.2 ± 0.6 |
| C[C-]([NH+]=N)C(=N)CF | 11.0 ± 0.6 |
| C=C(N[NH-])C(=[NH2+])CF | 48.3 ± 2.1 |